Retro-[2+2] cycloaddition, calculated barrier (gas phase, electronic energies; closed-shell steps only)

(barrier; kcal/mol)
O=C=CC1OC(=O)O1 → O=C=CC=O.O=C=O: 21.6 ± 0.3
O=C1OBS1 → B=O.O=C=S: 23.8 ± 0.3
Cl[C@H]1N[C@]2(CO2)O1 → N=C1CO1.O=CCl: 33.1 ± 0.5
C#CN(C)C1CCO1 → C#CN(C)C=C.C=O: 49.1 ± 0.6
C[C@H](CF)[C@@]1(C=O)CCS1 → C=C(C=O)C(C)CF.C=S: 53.5 ± 2.1
C[C@](N)(C#CCl)[C@@]1(Br)CCO1 → C=C.CC(N)(C#CCl)C(=O)Br: 57.5 ± 0.8
C/C(Cl)=C1/O[C@H](N)[C@H]1N → CC(Cl)=C=CN.NC=O: 58.1 ± 0.7
C=C[C@H]1O[C@@H](C)[C@]1(N)CC → C=C/C=C(\N)CC.CC=O: 60.7 ± 2.1
CS[C@H]1CC[C@H]1S → C=C.CS/C=C\S: 65.1 ± 2.1
CCC1=C([SiH3])CO1 → C=O.CCC#C[SiH3]: 69.5 ± 0.6